Calculated relative energies of isomers, eV (gas phase, no zero-point energy; best shapes found; from a machine-learned potential, ±0.03 eV)

CC(C)SC1=COCCC1 < C=CCC(C=O)SC(C)C < C=CC/C(=C\O)SC(C)C < CC(C)[SH+]C1=COCC[CH-]1
0.00, 0.40, 0.61, 3.48

---

CSC(=O)/C=C(/N)C(C)=S < CSC1=CC(N)=C(C)SO1 < C=C=C(N)/C=C(\OS)SC
0.00, 0.92, 2.70